Isomers by computed energy, kJ/mol (gas phase, no zero-point energy; best shapes found; ±3 kJ/mol)

| isomer | energy |
|---|---|
| COC1(OC)CP(C)CC1O | 0 |
| COC(C=O)(CP(C)C)OC | 49 |
| COC12COP(C)(C)(CO1)C2 | 68 |